Lowest calculated barriers found (gas phase, no zero-point energy; reactants and products apart; closed-shell steps only; machine-learned potential)

Reactions of CCCC(=S)ON
- CCCC(=O)SN: barrier 39 ± 2 kcal/mol, ΔE -38 ± 1 kcal/mol  ([1,3] shift of a group)
- CC/C=C(/S)ON: barrier 64 ± 1 kcal/mol, ΔE 17 ± 1 kcal/mol  ([1,3] hydrogen shift)
- CCCC1(S)NO1: barrier 65 ± 1 kcal/mol, ΔE 16 ± 1 kcal/mol

Reactions of C=C1CN2C[Si@@H](O)[Si@@H]12
- C=C1C[N+](=[SiH-])C[SiH]1O: barrier 36 ± 1 kcal/mol, ΔE -16 ± 1 kcal/mol
- O[SiH]1CC23C[N+]2(C1)[SiH-]3: barrier 38 ± 1 kcal/mol, ΔE 8 ± 1 kcal/mol
- C=C(C)[Si@H]1N=C[Si@H]1O: barrier 47 ± 1 kcal/mol, ΔE -18 ± 1 kcal/mol

Reactions of CCCC(=N)C1CC1
- C=C.C=C(N)C1CC1: barrier 62 ± 1 kcal/mol, ΔE 31 ± 1 kcal/mol  (loss of ethylene)
- C=CCC(=N)CCC: barrier 64 ± 2 kcal/mol, ΔE -4 ± 1 kcal/mol
- CCCC(N)=C1CC1: barrier 74 ± 1 kcal/mol, ΔE 15 ± 1 kcal/mol  ([1,3] hydrogen shift)
- C1CC1.CCCC#N: barrier 96 ± 1 kcal/mol, ΔE 8 ± 1 kcal/mol

Reactions of C#CCC(C)ON
- C#CCC=C.NO: barrier 73 ± 1 kcal/mol, ΔE 21 ± 1 kcal/mol
- C#CCC(C)=O.N: barrier 78 ± 1 kcal/mol, ΔE -34 ± 1 kcal/mol  (loss of ammonia)

Reactions of NN=C1CCCC1
- NNC1=CCCC1: barrier 74 ± 1 kcal/mol, ΔE 9 ± 1 kcal/mol  ([1,3] hydrogen shift)
- CCCC[C]N=N: barrier 81 ± 1 kcal/mol, ΔE 39 ± 1 kcal/mol
- C=CCC(=C)NN: barrier 83 ± 2 kcal/mol, ΔE 26 ± 1 kcal/mol
- NN[C@@]12CC[C@@H]1C2: barrier 92 ± 2 kcal/mol, ΔE 42 ± 1 kcal/mol

Reactions of C/C(Cl)=C/NO.CN=C(C)C
- C=C(Cl)C(NO)C(C)(C)NC: barrier 37 ± 1 kcal/mol, ΔE -9 ± 1 kcal/mol  (addition)
- C=NC(C)(C)[C@@H](NO)[C@@H](C)Cl: barrier 41 ± 1 kcal/mol, ΔE -16 ± 1 kcal/mol  (addition)
- C=C(C)N(C)[C@@H](NO)[C@@H](C)Cl: barrier 42 ± 1 kcal/mol, ΔE -13 ± 1 kcal/mol  (addition)
- C=C(Cl)C(NO)N(C)C(C)C: barrier 47 ± 1 kcal/mol, ΔE -5 ± 1 kcal/mol  (addition)

Reactions of C=C=CC(C)(C#N)SC
- C=C/C=C(/C)C#N.C=S: barrier 39 ± 1 kcal/mol, ΔE 8 ± 1 kcal/mol
- C=C/C=C(\C)C#N.C=S: barrier 40 ± 1 kcal/mol, ΔE 9 ± 1 kcal/mol
- C#CCN=C=C(C)SC: barrier 51 ± 1 kcal/mol, ΔE 33 ± 1 kcal/mol  ([3,3] sigmatropic shift)
- C=C=CC(C)=C=N.C=S: barrier 55 ± 1 kcal/mol, ΔE 48 ± 1 kcal/mol
- C#CC.C=C(C#N)SC: barrier 60 ± 1 kcal/mol, ΔE 24 ± 1 kcal/mol
- C#C/C=C(/C)SC.[C-]#[NH+]: barrier 63 ± 1 kcal/mol, ΔE 41 ± 1 kcal/mol
- C#C[C@@H]1C(=N)[C@]1(C)SC: barrier 67 ± 1 kcal/mol, ΔE 38 ± 1 kcal/mol

Reactions of C=C1SC1(C)C=C=O
- CC1=CC(=O)CC1=S: barrier 14 ± 1 kcal/mol, ΔE -39 ± 1 kcal/mol  ([3,3] sigmatropic shift)
- CC1(C=C=O)CC1=S: barrier 27 ± 1 kcal/mol, ΔE 12 ± 1 kcal/mol  ([1,3] shift of a group)
- CC(=S)C(C)=C=C=O: barrier 42 ± 2 kcal/mol, ΔE 2 ± 1 kcal/mol

Reactions of CS/C=C1/[C@@H](C)O[C@@H]1O
- CS/C=C(\C=O)C(C)O: barrier 42 ± 1 kcal/mol, ΔE -17 ± 1 kcal/mol
- C=C/C(=C/SC)C(O)O: barrier 63 ± 1 kcal/mol, ΔE -9 ± 1 kcal/mol
- CS[C][C@H]1[C@@H](C)O[C@@H]1O: barrier 64 ± 1 kcal/mol, ΔE 40 ± 1 kcal/mol  ([1,2] hydrogen shift)
- CS[C@H](O)C1=CO[C@@H]1C: barrier 71 ± 1 kcal/mol, ΔE 9 ± 1 kcal/mol  ([1,3] shift of a group)

Reactions of C=C1NC1(C)Br.S=C=NC1=CS1
- C[C@@]1(Br)N[C@@]12C[C@H]2C(=S)N=C=S: barrier 14 ± 1 kcal/mol, ΔE -61 ± 1 kcal/mol
- C[C@@]1(Br)N=C1C[C@]1(N=C=S)CS1: barrier 15 ± 1 kcal/mol, ΔE -65 ± 1 kcal/mol  (addition)
- CC1(Br)NC12CC1/C(=N/[C-]=S)[S+]12: barrier 17 ± 1 kcal/mol, ΔE -22 ± 1 kcal/mol  ([2+2] cycloaddition)
- CC1(Br)N=C1CC(=S)NC1=CS1: barrier 18 ± 1 kcal/mol, ΔE -24 ± 1 kcal/mol  (addition)
- CC1(Br)N=C1CS/C=N/C1=CS1: barrier 35 ± 1 kcal/mol, ΔE -16 ± 1 kcal/mol  (addition)
- C=C1NC1(Br)C/C(C=S)=N\C=S: barrier 44 ± 2 kcal/mol, ΔE -38 ± 1 kcal/mol

Reactions of [SiH3]CN1CC1
- C=NCC[SiH3]: barrier 48 ± 1 kcal/mol, ΔE -17 ± 1 kcal/mol
- [CH2-][N+](=[SiH2])CC: barrier 65 ± 2 kcal/mol, ΔE 2 ± 1 kcal/mol
- C[SiH2]N1CC1: barrier 75 ± 1 kcal/mol, ΔE -30 ± 1 kcal/mol
- [H][H].[SiH2]=CN1CC1: barrier 87 ± 1 kcal/mol, ΔE 55 ± 1 kcal/mol  (loss of hydrogen)

Reactions of CC(C)(C)C1=CCCSCO1
- C=C/C=C(\OCS)C(C)(C)C: barrier 78 ± 1 kcal/mol, ΔE 17 ± 1 kcal/mol
- CC/C=C(\OC=S)C(C)(C)C: barrier 81 ± 2 kcal/mol, ΔE 5 ± 1 kcal/mol
- CC(C)(C)[C@@]12C[C@@H]1CSCO2: barrier 89 ± 1 kcal/mol, ΔE 8 ± 1 kcal/mol